Calculated relative energies of isomers, kcal/mol (gas phase, electronic energies; best shapes found)

BCC=O  0.0
CC1=[O+][BH2-]1  0.9 ± 0.3
[BH3-]CC#[O+]  17.4 ± 0.3

COc1cc(C(N)=O)on1  0.0
COc1cc(C(=N)O)on1  12.0 ± 0.7
COC1=NOC2(C1)NC2=O  51.5 ± 0.7

O=C(O)C/C(=[NH+]\O)C1CC1  0.0
C=CC/C(CC(O)=[OH+])=N/O  9.1 ± 0.7
O/N=C(\CC(O)=[OH+])C1CC1  12.9 ± 0.7

O=C(C=C=NCF)C(F)(F)F  0.0
FCc1cc(C(F)(F)F)on1  0.8 ± 0.8
O=C(/C=C1\NC1F)C(F)(F)F  14.8 ± 0.8
O=C(C1N=C1CF)C(F)(F)F  17.6 ± 0.8